[R]c1ccc[nH]1 with methyl vinyl ether (addition): computed barriers against R (gas phase, electronic energies; relative to separate molecules; closed-shell steps only; lowest routes found; ±3 kJ/mol)

R = chloromethyl: C=COC.ClCc1ccc[nH]1 → COCCC1C=NC(CCl)=C1

| R | barrier (kJ/mol) | reaction energy (kJ/mol) |
|---|---|---|
| chloro | 223 | -22 |
| chloromethyl | 243 | -19 |
| fluoromethyl | 243 | -16 |
| propargyl | 248 | -14 |
| carbamoyl | 248 | -11 |